Easiest reactions found, calculated (gas phase, electronic energies; products apart; closed-shell steps only; machine-learned potential)

{
 "reactant": "CCCC1=C(O)OCC1C",
 "reactions_kj_mol": [
  {
   "product": "CCC[C@@]1(C(=O)O)C[C@@H]1C",
   "barrier": 215,
   "reaction_energy": -51,
   "error": 2,
   "type": "[1,3] shift of a group"
  },
  {
   "product": "CCCC(=C=O)C(C)CO",
   "barrier": 221,
   "reaction_energy": 45,
   "error": 2
  },
  {
   "product": "CCC[C@@H]1C(=O)OC[C@H]1C",
   "barrier": 247,
   "reaction_energy": -100,
   "error": 2,
   "type": "[1,3] hydrogen shift"
  },
  {
   "product": "CCCC(C(=O)O)=C(C)C",
   "barrier": 265,
   "reaction_energy": -76,
   "error": 2
  },
  {
   "product": "CCC[C@@H]1C(=O)OC[C@@H]1C",
   "barrier": 265,
   "reaction_energy": -96,
   "error": 2,
   "type": "[1,3] hydrogen shift"
  },
  {
   "product": "C=C1C(=O)OCC1C.CC",
   "barrier": 271,
   "reaction_energy": -3,
   "error": 2,
   "type": "loss of ethane"
  },
  {
   "product": "C=C.C=C1[C@@H](C)CO[C@@H]1O",
   "barrier": 283,
   "reaction_energy": 128,
   "error": 2,
   "type": "loss of ethylene"
  },
  {
   "product": "CC/C=C(/CCC)C(=O)O",
   "barrier": 294,
   "reaction_energy": -69,
   "error": 2
  }
 ]
}

---

{
 "reactant": "C=C(N)C(=O)OC(C)(C)N",
 "reactions_kj_mol": [
  {
   "product": "C=C(N)C(=O)O.CC(C)=N",
   "barrier": 76,
   "reaction_energy": 64,
   "error": 3
  },
  {
   "product": "[CH-]=C([NH3+])C(=O)OC(C)(C)N",
   "barrier": 312,
   "reaction_energy": 276,
   "error": 3,
   "type": "[1,3] hydrogen shift"
  },
  {
   "product": "C=CN.CC1(C)NC(=O)O1",
   "barrier": 412,
   "reaction_energy": 95,
   "error": 3
  },
  {
   "product": "C.C=C(N)C(=O)OC(C)=N",
   "barrier": 449,
   "reaction_energy": 75,
   "error": 3,
   "type": "loss of methane"
  }
 ]
}

---

{
 "reactant": "C=C=C=COC(C)=N",
 "reactions_kj_mol": [
  {
   "product": "C=C=CC=O.CC#N",
   "barrier": 145,
   "reaction_energy": -53,
   "error": 2
  },
  {
   "product": "C#CC(=C)NC(C)=O",
   "barrier": 160,
   "reaction_energy": -111,
   "error": 2,
   "type": "[3,3] sigmatropic shift"
  },
  {
   "product": "C=C=CC=O.C=C=N",
   "barrier": 241,
   "reaction_energy": 64,
   "error": 3
  },
  {
   "product": "C=C=C=CO.CC#N",
   "barrier": 247,
   "reaction_energy": 25,
   "error": 2
  },
  {
   "product": "C=C=C=COC(=C)N",
   "barrier": 301,
   "reaction_energy": 51,
   "error": 2,
   "type": "[1,3] hydrogen shift"
  }
 ]
}

---

{
 "reactant": "COC(C)N(C)CO",
 "reactions_kj_mol": [
  {
   "product": "C=O.CNC(C)OC",
   "barrier": 169,
   "reaction_energy": 73,
   "error": 2,
   "type": "loss of formaldehyde"
  },
  {
   "product": "CC=O.CN(C)CO",
   "barrier": 301,
   "reaction_energy": 31,
   "error": 2,
   "type": "loss of acetaldehyde"
  },
  {
   "product": "C=COC.CNCO",
   "barrier": 302,
   "reaction_energy": 91,
   "error": 2
  },
  {
   "product": "COC(C)[NH+](C)[CH-]O",
   "barrier": 336,
   "reaction_energy": 250,
   "error": 2,
   "type": "[1,2] hydrogen shift"
  },
  {
   "product": "C=NC.COC(C)O",
   "barrier": 388,
   "reaction_energy": 57,
   "error": 2
  }
 ]
}

---

{
 "reactant": "C=C/C=C(\\CCl)C(C)C",
 "reactions_kj_mol": [
  {
   "product": "C/C=C\\C(=C\\Cl)C(C)C",
   "barrier": 161,
   "reaction_energy": 3,
   "error": 3,
   "type": "[1,5] hydrogen shift"
  },
  {
   "product": "CC(C)C1(CCl)C=CC1",
   "barrier": 192,
   "reaction_energy": 42,
   "error": 3,
   "type": "ring closure (ring of 4)"
  },
  {
   "product": "C=C(/C=C\\CCl)C(C)C",
   "barrier": 216,
   "reaction_energy": 8,
   "error": 3,
   "type": "[1,5] shift of a group"
  },
  {
   "product": "CC(C)C1=CC=CC1.Cl",
   "barrier": 229,
   "reaction_energy": -8,
   "error": 3,
   "type": "loss of hydrogen chloride"
  },
  {
   "product": "C/C=C\\[C@@]1(CCl)C[C@H]1C",
   "barrier": 308,
   "reaction_energy": 33,
   "error": 3
  },
  {
   "product": "C/C=C/C(CCl)=C(C)C",
   "barrier": 370,
   "reaction_energy": -10,
   "error": 3,
   "type": "[1,5] hydrogen shift"
  }
 ]
}

---

{
 "reactant": "COCN(O)C(C)C",
 "reactions_kj_mol": [
  {
   "product": "CO/C=N/C(C)C.O",
   "barrier": 246,
   "reaction_energy": -148,
   "error": 2,
   "type": "loss of water"
  },
  {
   "product": "CO/C=N\\C(C)C.O",
   "barrier": 262,
   "reaction_energy": -128,
   "error": 2,
   "type": "loss of water"
  },
  {
   "product": "COC(O)NC(C)C",
   "barrier": 333,
   "reaction_energy": -170,
   "error": 2
  },
  {
   "product": "CC(C)N=O.COC",
   "barrier": 454,
   "reaction_energy": 105,
   "error": 2
  }
 ]
}